Computed reactions, easiest found (gas phase, no zero-point energy; reactants and products apart; closed-shell steps only; machine-learned potential, ±0.03 eV)

reaction, reaction energy, barrier (eV)
C/C(C=N)=C/N.NC1C[SiH2]C1>>C/C(=C/N)[C@@H](N)[Si@H]1C[C@H](N)C1,-0.64,1.67
C/C(C=N)=C/N.NC1C[SiH2]C1>>C/C(=C/N)CN[Si@H]1C[C@H](N)C1,-1.37,1.81
C/C(C=N)=C/N.NC1C[SiH2]C1>>C=C(C)C=N.N[C@H]1C[Si@@H](N)C1,-0.96,1.85
CP(N)/C(O)=C(\F)Cl>>CP12=C(O)C1(F)N2.Cl,0.94,2.67
CP(N)/C(O)=C(\F)Cl>>CP1N[C@@]1(O)[C@@H](F)Cl,0.32,3.08
CP(N)/C(O)=C(\F)Cl>>CP=N.O/C=C(/F)Cl,1.46,3.68
ON1C=CN1.ON1CC=C1Cl>>ON1N=C[C@@H]1[C@@]1(Cl)CCN1O,-1.96,1.21
ON1C=CN1.ON1CC=C1Cl>>O.ON1N=C[C@@H]1[C@H]1CN=C1Cl,-2.86,1.38
ON1C=CN1.ON1CC=C1Cl>>ON1CCC1(Cl)ON1C=CN1,-1.29,1.62